Calculated reactions and barriers (electronic energies, gas phase; products apart)

reactant: C([C@H:3]1[C@@H]2OCC[C@@:2]21[CH3:1])=[O:4]
product: C(=[CH:3]/C1OCC[C:2]1=[CH2:1])/[OH:4]
bonds: broken C1–H5, C2–C3; formed O4–H5
barrier: 36.8 ± 0.4 kcal/mol
reaction energy: 3.6 ± 0.4 kcal/mol

reactant: C[C@@:1]12[C@@H](OC[CH2:2]1)[C@@H:3]2C=[O:4]
product: C[C:1]1=[CH:2]COC1/[CH:3]=C/[OH:4]
bonds: broken C1–C3, C2–H5; formed O4–H5
barrier: 74.8 ± 0.4 kcal/mol
reaction energy: 0.1 ± 0.4 kcal/mol

reactant: O=N[C:1]1(CBr)N[CH2:2]1
product: [O-]/N=[C:1](\CBr)[NH+]=[CH2:2]
bonds: broken C1–C2
barrier: 29.3 ± 0.5 kcal/mol
reaction energy: 4.6 ± 0.6 kcal/mol

reactant: BrC[C:2]1(N=[O:1])[CH2:3][NH:4]1
product: BrC/[C:2](=N/[OH:1])[N:4]=[CH2:3]
bonds: broken C2–C3, N4–H5; formed O1–H5
barrier: 39.1 ± 2.1 kcal/mol
reaction energy: -23.4 ± 0.5 kcal/mol

reactant: O=N[C:1]1([CH2:2][Br:3])C[NH:4]1
product: O=N[C:1]1([Br:3])C[NH:4][CH2:2]1
bonds: broken C1–N4, C2–Br3; formed C1–Br3, C2–N4
barrier: 65.2 ± 2.1 kcal/mol
reaction energy: 5.0 ± 0.5 kcal/mol

reactant: C/C(=C/[CH3:1])[C:2](C)(Cl)[Cl:3]
product: C/C(C=[CH2:1])=[C:2](/C)Cl.[ClH:3]
bonds: broken C1–H4, C2–Cl3; formed Cl3–H4
barrier: 41.0 ± 0.6 kcal/mol
reaction energy: 9.5 ± 0.6 kcal/mol

reactant: C/C(=C/[CH3:1])[C:2](C)(Cl)[Cl:3]
product: C/C(C=[CH2:1])=[C:2](\C)Cl.[ClH:3]
bonds: broken C1–H4, C2–Cl3; formed Cl3–H4
barrier: 42.3 ± 0.6 kcal/mol
reaction energy: 9.7 ± 0.6 kcal/mol

reactant: C/C=C(/C)[C:1](Cl)([CH3:2])[Cl:3]
product: C/C=C(/C)[C:1](Cl)=[CH2:2].[ClH:3]
bonds: broken C1–Cl3, C2–H4; formed Cl3–H4
barrier: 44.7 ± 0.6 kcal/mol
reaction energy: 12.4 ± 0.6 kcal/mol

reactant: C/[CH:1]=[C:2](/C)[C:3](C)(Cl)[Cl:4]
product: C[C@@H:1]1[C@:2](C)([Cl:4])[C@:3]1(C)Cl
bonds: broken C3–Cl4; formed C1–C3, C2–Cl4
barrier: 52.1 ± 2.1 kcal/mol
reaction energy: 3.5 ± 0.6 kcal/mol

reactant: C/C=[C:1](/[CH3:2])[C:3](C)(Cl)[Cl:4]
product: C/C=[C:1](/[C:3](C)(Cl)[CH3:2])[Cl:4]
bonds: broken C1–C2, C3–Cl4; formed C1–Cl4, C2–C3
barrier: 87.1 ± 0.6 kcal/mol
reaction energy: -7.0 ± 0.6 kcal/mol

reactant: CC(Cl)(Cl)/C(=C\[CH3:1])[CH3:2]
product: CC(Cl)(Cl)C(C=[CH2:1])=[CH2:2].[H:3][H:4]
bonds: broken C1–H3, C2–H4; formed H3–H4
barrier: 90.3 ± 0.6 kcal/mol
reaction energy: 34.9 ± 0.6 kcal/mol